Addition: 15 computed examples (electronic energies, gas phase; relative to separate molecules; closed-shell steps only; machine-learned potential, ±4 kJ/mol)

reaction energy, barrier in kJ/mol
- C=C1C/C1=N/O.ClC1C=CNO1 → O/N=C1/C[C@@H]1C[C@@H]1C=NO[C@@H]1Cl: -189, 120
- C=COC(=O)O.NCOC=O → C=COC(=O)OC(O)OCN: +14, 83
- COCNCS.Cc1nc(=O)o[nH]1 → COCNCSC1(O)N=C(C)NO1: +16, 130
- CN1CC1=O.N#CC1(P)CC1 → CN1C=C1OC(=N)C1(P)CC1: +177, 275
- C1=CPCCC1.CNCB(C)N → CB(N)CN(C)C1CCCCP1: -62, 229
- ClC1ONS1.N=NC=O → O/C=N\NC1(Cl)ONS1: -119, 188
- O=C1OC(=S)S1.O=CC=C1CC1 → O=C[C@@H](C1=CC1)[C@]1(S)OC(=O)S1: +16, 177
- CCC(O)NP.ClC1=NCBC1 → CCC(O)[NH+]=[PH2][BH-]1CN=C(Cl)C1: -104, 4
- C/C(F)=C(/F)Br.NOC1N=C1S → C[C@@H](F)[C@@](F)(Br)N1C(=S)[C@H]1ON: -134, 134
- CC/C=C(/N)O.O=c1ocns1 → CC[C@@H](C(=N)O)[C@]1(O)OC=NS1: -55, 71
- CC/C(Cl)=C/N.OCC(=S)CO → CCC(Cl)(C=N)SC(CO)CO: -61, 100
- C/C(F)=C(/F)Br.NOC1N=C1S → C[C@@](F)([C@@H](F)Br)N1C(=S)[C@H]1ON: -128, 120
- NC1=CC1O.O=C1O[SiH]1Br → O[C@@H]1C=C1N[C@]1(O)O[Si@@H]1Br: -26, 157
- CC(F)(S)CF.O=C1SC(Br)=C2CN12 → O[C@@]1(C[C@@](F)(S)CF)SC(Br)=C2CN21: +1, 317
- C=C=CNN.CN(C)C(N)=O → C#C[C@@H](NN)[C@](N)(O)N(C)C: +61, 219